Computed reactions, easiest found (gas phase, no zero-point energy; reactants and products apart; closed-shell steps only; machine-learned potential)

Reactant: CC/C(=N\SC)C(C)N
Product: C=S.CCC(=N)C(C)N
Barrier: 55.3 ± 0.6 kcal/mol
Reaction energy: +22.0 ± 0.6 kcal/mol

Reactant: CC/C(=N\SC)C(C)N
Product: CC/C(NSC)=C(/C)N
Barrier: 65.2 ± 0.6 kcal/mol
Reaction energy: +6.4 ± 0.6 kcal/mol

Reactant: CC/C(=N\SC)C(C)N
Product: CC[C@]1(NSC)N[C@@H]1C
Barrier: 65.8 ± 0.6 kcal/mol
Reaction energy: +18.6 ± 0.6 kcal/mol

Reactant: CC/C(=N\SC)C(C)N
Product: C=C/C(CC)=N/SC.N
Barrier: 67.7 ± 0.6 kcal/mol
Reaction energy: +14.1 ± 0.6 kcal/mol


Reactant: CC1=CC(O)CCN1C
Product: CC1=CC=CCN1C.O
Barrier: 60.4 ± 0.6 kcal/mol
Reaction energy: +11.8 ± 0.6 kcal/mol

Reactant: CC1=CC(O)CCN1C
Product: C=C(C)N(C)CCC=O
Barrier: 60.5 ± 0.6 kcal/mol
Reaction energy: +15.8 ± 0.6 kcal/mol

Reactant: CC1=CC(O)CCN1C
Product: CC1=CC(O)[CH-]C[NH+]1C
Barrier: 76.1 ± 0.6 kcal/mol
Reaction energy: +72.0 ± 0.6 kcal/mol

Reactant: CC1=CC(O)CCN1C
Product: C[C@H]1[C@@H]2O[C@@H]2CCN1C
Barrier: 84.3 ± 0.6 kcal/mol
Reaction energy: +18.0 ± 0.6 kcal/mol

Reactant: CC1=CC(O)CCN1C
Product: CC1=C=CCCN1C.O
Barrier: 85.6 ± 0.6 kcal/mol
Reaction energy: +51.4 ± 0.6 kcal/mol

Reactant: CC1=CC(O)CCN1C
Product: CCN(C)/C(C)=C\C=O
Barrier: 92.1 ± 0.6 kcal/mol
Reaction energy: +10.2 ± 0.6 kcal/mol

Reactant: CC1=CC(O)CCN1C
Product: CC#CC(O)CCNC
Barrier: 112.1 ± 0.7 kcal/mol
Reaction energy: +36.3 ± 0.6 kcal/mol


Reactant: CC(C)(CS)C(O)=C=S
Product: CC1(C)CSC(=S)C1O
Barrier: 38.6 ± 0.6 kcal/mol
Reaction energy: -38.2 ± 0.6 kcal/mol

Reactant: CC(C)(CS)C(O)=C=S
Product: CC(C)=CS.OC#CS
Barrier: 59.5 ± 0.6 kcal/mol
Reaction energy: +40.0 ± 0.6 kcal/mol

Reactant: CC(C)(CS)C(O)=C=S
Product: C=S.CC(C)C(O)=C=S
Barrier: 80.2 ± 0.6 kcal/mol
Reaction energy: +28.0 ± 0.6 kcal/mol


Reactant: O=COC1=C2CC2C1
Product: O=C[C@]12C[C@H]1CC2=O
Barrier: 14.0 ± 0.3 kcal/mol
Reaction energy: -53.4 ± 0.3 kcal/mol

Reactant: O=COC1=C2CC2C1
Product: C=CCC#COC=O
Barrier: 28.7 ± 0.3 kcal/mol
Reaction energy: -28.9 ± 0.4 kcal/mol


Reactant: C=C(F)OC
Product: CCC(=O)F
Barrier: 72.7 ± 0.3 kcal/mol
Reaction energy: -34.8 ± 0.3 kcal/mol

Reactant: C=C(F)OC
Product: C#COC.F
Barrier: 74.8 ± 0.3 kcal/mol
Reaction energy: +40.6 ± 0.3 kcal/mol

Reactant: C=C(F)OC
Product: C=C=O.CF
Barrier: 76.9 ± 0.3 kcal/mol
Reaction energy: +10.7 ± 0.3 kcal/mol

Reactant: C=C(F)OC
Product: C=C1CO1.F
Barrier: 91.4 ± 0.3 kcal/mol
Reaction energy: +28.6 ± 0.3 kcal/mol


Reactant: C=[O+][O-].Fc1ccc(C2CO2)cc1
Product: FC1=CC=C([C@H]2CO2)[C@@H]2COO[C@H]12
Barrier: 6.3 ± 0.9 kcal/mol
Reaction energy: -32.6 ± 0.9 kcal/mol

Reactant: C=[O+][O-].Fc1ccc(C2CO2)cc1
Product: FC1=C[C@H]2COO[C@@]2([C@H]2CO2)C=C1
Barrier: 8.1 ± 0.9 kcal/mol
Reaction energy: -31.7 ± 0.9 kcal/mol

Reactant: C=[O+][O-].Fc1ccc(C2CO2)cc1
Product: FC1=CC=C([C@H]2CO2)[C@@H]2OOC[C@H]12
Barrier: 8.3 ± 0.9 kcal/mol
Reaction energy: -33.3 ± 0.9 kcal/mol

Reactant: C=[O+][O-].Fc1ccc(C2CO2)cc1
Product: C=O.FC1=C[C@H]2O[C@@]2([C@H]2CO2)C=C1
Barrier: 15.0 ± 0.9 kcal/mol
Reaction energy: -49.1 ± 0.9 kcal/mol

Reactant: C=[O+][O-].Fc1ccc(C2CO2)cc1
Product: Fc1ccc(C2COOCO2)cc1
Barrier: 22.6 ± 0.9 kcal/mol
Reaction energy: -74.5 ± 0.9 kcal/mol

Reactant: C=[O+][O-].Fc1ccc(C2CO2)cc1
Product: OOC[C@H]1O[C@H]1c1ccc(F)cc1
Barrier: 23.1 ± 0.9 kcal/mol
Reaction energy: -52.9 ± 0.9 kcal/mol